Computed reactions, easiest found (gas phase, electronic energies; reactants and products apart; machine-learned potential, ±3 kJ/mol)

From CCS/C=C\Cl.OC(=C=S)CF
  CCSC(CCl)C(=S)C(=O)CF   ΔE -182 kJ/mol, Ea = 106 kJ/mol
  CCSC(CCl)OC(=C=S)CF   ΔE -62 kJ/mol, Ea = 161 kJ/mol

From C=C[C@H](C(N)=S)[C@H](O)F
  C=C[C@H](C(=N)S)[C@H](O)F   ΔE 44 kJ/mol, Ea = 172 kJ/mol
  C/C=C/C(N)=S.O=CF   ΔE 26 kJ/mol, Ea = 196 kJ/mol
  C=CC(C=O)C(N)=S.F   ΔE 56 kJ/mol, Ea = 203 kJ/mol
  C/C=C/C(O)F.N=C=S   ΔE 72 kJ/mol, Ea = 237 kJ/mol
  C=C/C(=C(\N)S)C(O)F   ΔE 67 kJ/mol, Ea = 244 kJ/mol